Calculated relative energies of isomers, kcal/mol (electronic energies, gas phase; best shapes found; machine-learned potential)

COc1ccc(S(C)=O)o1 < COC1=CCC2(CS2=O)O1 < COC1(C=O)C=C(SC)O1 < COC=C=CC(=O)S(C)=O < [CH2-][S+](O)c1ccc(OC)o1
0.0, 8.8 ± 0.7, 12.2 ± 0.7, 28.2 ± 0.7, 29.2 ± 0.7

---

CCC(C)(C=O)C(C)=O < CCC1(C)COCC1=O < C=C(O)C(C)(C=O)CC < CC[C@]1(C)C(=O)C[C@H]1O
0.0, 3.2 ± 0.4, 10.6 ± 0.4, 11.7 ± 0.4

---

C[C@H]1C[C@@H](F)CC=C1C(=S)Br < CC1=C(C(=S)Br)[C@H](C)[C@@H](F)C1 < C/C=C(C(=S)Br)\C(C)=C\CF < C=C/C(C(=S)Br)=C(/C)CCF < C=C[C@]1(C(=C)CCF)S[C@@H]1Br
0.0, 0.8 ± 0.8, 23.2 ± 0.8, 24.9 ± 0.8, 29.9 ± 0.8

---

C=CC1=CC=C[SiH2]O1 < C=Cc1ccc([SiH3])o1 < C=CC(=O)CC#C[SiH3] < C=CC(=O)C=C=C[SiH3] < C=CC=C=CC(=O)[SiH3] < [SiH3]C1C=CC2(C=C2)O1
0.0, 26.9 ± 0.6, 52.1 ± 0.6, 54.3 ± 0.6, 62.3 ± 0.6, 84.0 ± 0.6